Hydrogen transfer between molecules, calculated (gas phase, no zero-point energy; relative to the pair in contact; products in contact; from a machine-learned potential)

reaction energy in kJ/mol
C#CCCOOC.[O-]O → OO.[CH-]=C=CCOOC: -18 ± 2
COOCCN.[NH2-] → COOCC[NH-].N: 13 ± 2
COOCc1ccc(C(F)(F)F)cc1.[OH-] → COOCc1[c-]cc(C(F)(F)F)cc1.O: 30 ± 4
COOCc1ccc(C)cc1.[NH2-] → COOCc1[c-]cc(C)cc1.N: 6 ± 4
COOCCC(C)=O.[CH2-]C#N → C=C([O-])CCOOC.CC#N: -56 ± 3
C=CCOOC.[CH2-]C#N → C=[C-]COOC.CC#N: 70 ± 3